Easiest computed reactions found for C1=CCC1, by partner (electronic energies, gas phase; relative to separate molecules; machine-learned potential)

| partner | products | barrier (kJ/mol) | reaction energy (kJ/mol) |
|---|---|---|---|
| nitrone | CN1C[C@@H]2CC[C@@H]2O1 | 47 ± 2 | -165 ± 2 |
| diazomethane | C1C[C@@H]2N=NC[C@H]12 | 62 ± 2 | -181 ± 2 |
| methyl azide | CN1N=N[C@@H]2CC[C@@H]21 | 75 ± 2 | -141 ± 2 |
| pyridine | C1=C[C@@H]2N=C[C@H]1[C@H]1CC[C@H]12 | 115 ± 3 | -47 ± 3 |
| N,N-dimethylvinylamine | CN(C)CCC1C=CC1 | 157 ± 3 | -83 ± 3 |
| phosphine | PC1CCC1 | 188 ± 2 | -121 ± 1 |